Calculated reaction energies (electronic energies, gas phase; reactants and products apart; closed-shell steps only; ±2 kJ/mol)

reaction, reaction energy (kJ/mol)
BOC(C)C#CSO>>C[C@H]1OB[C@@H]1[C]SO  -8
BOC(C)C#CSO>>C[C@H]1OB[C@H]1[C]SO  -7
BOC(C)C#CSO>>CC(C=C=S)OBO  -310
BOC(C)C#CSO>>BOC(C)C(O)=C=S  -78
BOC(C)C#CSO>>BOC(C)=C=C=S.O  -28
BOC(C)C#CSO>>BOC(=C=CC)SO  -1
C1OC12CP2.F[C@H]1CN2C[C@H]12>>F[C@H]1CN2C[C@H]1[C@]1(CO1)CP2  -338
CC1=CSC1CBr>>C/C(C=S)=C\CBr  -14
CC1=CSC1CBr>>C=CC(C)(Br)C=S  +15